[1,5] shift of a group, calculated barrier (gas phase, no zero-point energy; closed-shell steps only)

(barrier; kcal/mol)
CC(C)(C)C1C=CC(CCCl)=[O+]1 → CC(C)(C)C1C=[O+]C(CCCl)=C1: 31.9 ± 0.9
CC#CSC1=CC1C → C/C=C1/C=C(C)[C]S1: 37.7 ± 0.6
N=C1N=C2CCCC1O2 → O=C1CCCC2NC2=N1: 45.4 ± 0.7
O=C=C=C=C1CC12CO2 → O=C1C#CC2=C(CO1)C2: 46.1 ± 0.4
C#C/C(=N\CF)OC → C=NC(=C=CF)OC: 55.7 ± 0.6
C[C@H]1N[C@@](F)(/N=N/C(=S)Br)O1 → CC1NS/C(Br)=N\N=C(\F)O1: 56.4 ± 2.1
C[C@H]1N[C@@](F)(/N=N/C(=S)Br)O1 → CC1N/C(F)=N/N=C(/Br)SO1: 63.5 ± 2.2
C=C1C(C)=C(C=O)C1S → CC1=C(CS)C=C1C=O: 67.6 ± 2.1
CC/C(F)=C(\C=O)CN → C=C(F)/C(=C\OC)CN: 78.4 ± 0.7
N#C/N=C1/C[C@@H]2C[C@H]1C2 → C1=NCC2CC=C(C2)N=1: 80.9 ± 2.1